Substituent effects on [R]C(C)Cl with hydroxide (substitution at carbon), computed (gas phase, electronic energies; relative to the pair in contact; lowest routes found; machine-learned potential)

R = 4-chlorophenyl: CC(Cl)c1ccc(Cl)cc1.[OH-] → CC(O)c1ccc(Cl)cc1.[Cl-]

barrier, kJ/mol
CCCl.[OH-] → CCO.[Cl-]: 23 ± 1
COC(C)Cl.[OH-] → COC(C)O.[Cl-]: 25 ± 2
CC(Cl)c1ccncc1.[OH-] → CC(O)c1ccncc1.[Cl-]: 48 ± 3
CC(Cl)CF.[OH-] → CC(O)CF.[Cl-]: 49 ± 2
CC(Cl)c1ccc(Cl)cc1.[OH-] → CC(O)c1ccc(Cl)cc1.[Cl-]: 51 ± 3